[R]C(O)(C#N)CP(C)C: computed barriers against R (electronic energies, gas phase; products apart; closed-shell steps only; lowest routes found; machine-learned potential, ±0.7 kcal/mol)

R = ethyl: CCC(O)(C#N)CP(C)C → CCC(=O)C#N.CP(C)C

barrier relative to R = H, reaction energy (kcal/mol)
ethyl: -3, 16
methoxymethyl: 3, 19
amino: -16, 2
propargyl: -1, 19
H: 0, 20
(R = H: 95 kcal/mol)